Lowest calculated barriers found (gas phase, no zero-point energy; products apart; closed-shell steps only)

Reactions of N=C(N)C(S)=C=O

| product | barrier (kcal/mol) | reaction energy (kcal/mol) |
|---|---|---|
| NC(N)=C([S-])C#[O+] | 12.5 ± 0.5 | 4.3 ± 0.5 |
| N=C(N)C1SC1=O | 46.4 ± 0.5 | 1.6 ± 0.5 |
| N#CN.OC#CS | 57.4 ± 0.5 | 54.0 ± 0.5 |
| N=C=N.OC#CS | 61.0 ± 0.5 | 57.5 ± 0.5 |
| N=C(N)C(=S)C=O | 61.4 ± 2.1 | 3.4 ± 0.5 |

---

Reactions of B[C@@H](N)C(C)(C)[C@@H](C)CC

| product | barrier (kcal/mol) | reaction energy (kcal/mol) |
|---|---|---|
| BC(N)=C(C)C.CCCC | 82.6 ± 0.7 | 9.8 ± 0.7 |